Isomers, calculated energies in kJ/mol (gas phase, electronic energies; best shapes found)

C=CC(=O)CC < C=C(O)/C=C/C < CCC1CC1=O < C#CC(O)CC < C=C1OC1CC
0, 30 ± 1, 104 ± 1, 125 ± 1, 132 ± 1

C/C=C(\C(C)=C\P)C(C)Cl < C=C[C@@H](P)/C(=C/C)[C@H](C)Cl < C=C[C@]1([C@H](C)Cl)[C@@H](C)[C@H]1P
0, 22 ± 3, 44 ± 3